[R]C1=CC1 with methanol (addition): computed barriers against R (electronic energies, gas phase; relative to separate molecules; lowest routes found)

R = 4-cyanophenyl: CO.N#Cc1ccc(C2=CC2)cc1 → CO[C@@H]1C[C@H]1c1ccc(C#N)cc1

R,barrier / kJ/mol,reaction energy / kJ/mol
amino,210 ± 2,-150 ± 2
4-(trifluoromethyl)phenyl,183 ± 4,-160 ± 4
methylthio,178 ± 2,-158 ± 2
2-furyl,176 ± 2,-160 ± 2
methoxycarbonyl,130 ± 2,-195 ± 2
allyl,187 ± 1,-168 ± 1
hydroxy,194 ± 1,-162 ± 1
dimethylamino,206 ± 3,-152 ± 2
4-cyanophenyl,163 ± 4,-155 ± 4